Calculated reactions, lowest barriers found (gas phase, electronic energies; products apart; closed-shell steps only; from a machine-learned potential)

Start: COC(CP(C)C)(OC)C(N)=O

| product | barrier (kJ/mol) | reaction energy (kJ/mol) | kind |
|---|---|---|---|
| COC(CP(C)C)(OC)C(=N)O | 217 ± 4 | 68 ± 4 | [1,3] hydrogen shift |
| COC.CP(C)CC(=O)C(N)=O | 304 ± 4 | 37 ± 4 |  |
| C=C(OC)C(N)=O.COP(C)C | 329 ± 4 | 40 ± 4 |  |
| C=C(OC)C(N)=O.C=O.CPC | 417 ± 4 | 169 ± 4 |  |


Start: CCCC(CC)(OC)OC

| product | barrier (kJ/mol) | reaction energy (kJ/mol) | kind |
|---|---|---|---|
| C/C=C(\CCC)OC.CO | 260 ± 2 | 74 ± 2 | loss of methanol |
| CC=C(OC)OC.CCC | 446 ± 2 | 89 ± 2 |  |


Start: COC(CBr)(OC)c1ccco1

| product | barrier (kJ/mol) | reaction energy (kJ/mol) | kind |
|---|---|---|---|
| C=O.CO/C(CBr)=C1\CC=CO1 | 245 ± 4 | 117 ± 4 | loss of formaldehyde |
| COC(=O)CBr.Cc1ccco1 | 350 ± 4 | -76 ± 4 |  |
| COC(=CBr)OC.c1ccoc1 | 380 ± 4 | 103 ± 4 |  |
| C#CCC(=O)C(CBr)(OC)OC | 419 ± 4 | 125 ± 4 |  |


Start: COCC(CCCl)(OC)OC

| product | barrier (kJ/mol) | reaction energy (kJ/mol) | kind |
|---|---|---|---|
| C=CC(COC)(OC)OC.Cl | 262 ± 3 | 86 ± 3 | loss of hydrogen chloride |
| CO.COC/C(=C\CCl)OC | 294 ± 3 | 88 ± 3 | loss of methanol |
| C=O.COC(C)(CCCl)OC | 372 ± 9 | 37 ± 3 | loss of formaldehyde |
| C.COC(C=O)(CCCl)OC | 385 ± 9 | 4 ± 3 | loss of methane |
| COC.COC(=CCCl)OC | 443 ± 3 | 109 ± 3 |  |
| C=O.COC[C-](CCCl)[OH+]C | 475 ± 3 | 390 ± 3 | loss of formaldehyde |